[R]C1CC(=O)NC1=O ([1,3] hydrogen shift): computed barriers against R (gas phase, electronic energies; closed-shell steps only; lowest routes found)

R = cyclopropyl: O=C1CC(C2CC2)C(=O)N1 → O=C1CC(C2CC2)C(O)=N1

| R | barrier (kcal/mol) | reaction energy (kcal/mol) |
|---|---|---|
| tert-butyl | 53.2 ± 0.8 | +17.0 ± 0.8 |
| trimethylsilyl | 53.4 ± 0.8 | +16.8 ± 0.8 |
| silyl | 54.0 ± 0.6 | +16.6 ± 0.6 |
| cyclopropyl | 54.1 ± 0.7 | +16.2 ± 0.7 |
| isopropyl | 54.1 ± 0.7 | +16.6 ± 0.7 |
| 4-aminophenyl | 54.1 ± 1.0 | +15.9 ± 1.0 |
| dimethylamino | 54.2 ± 0.7 | +16.7 ± 0.7 |
| phenyl | 54.2 ± 0.9 | +15.8 ± 0.9 |
| H | 54.3 ± 0.5 | +16.2 ± 0.5 |
| 4-chlorophenyl | 54.3 ± 1.0 | +15.8 ± 1.0 |
| ethyl | 54.4 ± 0.7 | +16.6 ± 0.6 |
| methyl | 54.5 ± 0.6 | +16.6 ± 0.6 |
| 4-cyanophenyl | 54.6 ± 1.1 | +15.8 ± 1.1 |
| vinyl | 54.8 ± 0.7 | +16.5 ± 0.6 |
| methoxy | 54.8 ± 0.6 | +16.9 ± 0.6 |
| methylthio | 54.9 ± 0.6 | +17.0 ± 0.6 |
| dimethylphosphino | 54.9 ± 0.7 | +17.7 ± 0.7 |
| ethynyl | 55.0 ± 0.7 | +16.1 ± 0.6 |
| allyl | 55.2 ± 0.7 | +17.0 ± 0.7 |
| bromo | 55.3 ± 0.6 | +15.9 ± 0.6 |
| trifluoromethyl | 55.3 ± 0.8 | +16.2 ± 0.8 |
| 2-hydroxyethyl | 55.4 ± 0.7 | +17.6 ± 0.7 |
| oxiranyl | 55.4 ± 0.7 | +17.1 ± 0.7 |
| chloro | 55.4 ± 0.6 | +15.8 ± 0.6 |
| 2-oxopropyl | 55.4 ± 0.8 | +17.7 ± 0.8 |
| amino | 55.4 ± 0.6 | +17.1 ± 0.6 |
| aminomethyl | 55.5 ± 0.7 | +17.8 ± 0.6 |
| hydroxymethyl | 55.5 ± 0.6 | +18.2 ± 0.6 |
| mercapto | 55.5 ± 0.6 | +16.8 ± 0.6 |
| fluoro | 55.5 ± 0.6 | +15.6 ± 0.6 |
| fluoromethyl | 55.5 ± 0.7 | +17.1 ± 0.6 |
| chloromethyl | 55.5 ± 0.6 | +17.1 ± 0.6 |
| methoxymethyl | 55.6 ± 0.7 | +17.2 ± 0.7 |
| acetyl | 55.7 ± 0.7 | +18.1 ± 0.7 |
| carboxymethyl | 55.7 ± 0.8 | +17.7 ± 0.8 |
| trifluoromethoxy | 55.9 ± 0.9 | +15.9 ± 0.8 |
| cyano | 56.0 ± 0.6 | +16.1 ± 0.6 |
| difluoromethyl | 56.0 ± 0.7 | +17.4 ± 0.7 |
| acetoxy | 56.1 ± 0.8 | +16.9 ± 0.8 |
| dihydroxyboryl | 56.1 ± 0.7 | +19.6 ± 0.7 |
| carboxy | 56.3 ± 0.7 | +17.6 ± 0.7 |
| hydroxy | 56.7 ± 0.6 | +17.7 ± 0.6 |
| cyanomethyl | 57.5 ± 0.7 | +17.3 ± 0.7 |
| methylsulfonyl | 58.8 ± 0.8 | +18.4 ± 0.8 |